Addition: 10 computed examples (gas phase, no zero-point energy; relative to separate molecules)

barrier, reaction energy in kJ/mol
- CC#CNSC.CC1=NN2CC12 → CSN=C=C(C)[C@@]1(C)NN2C[C@@H]21: 71 ± 4, -141 ± 4
- COC1(S)C=C1.N=N/C(Br)=C\O → COC1(SC(O)/C(Br)=N\N)C=C1: 171 ± 4, -105 ± 4
- C=CC(=N)CF.O=C1CNC1F → N/C(=C\CN1CC(=O)C1F)CF: 95 ± 4, -74 ± 4
- C=NC(N)PC.N=NC1=NS1 → C=NC(N)P(C)N1S/C1=N/N: 108 ± 3, -177 ± 3
- C#C/C=C/F.C/C(Cl)=C/OS → C=C=CC(F)SO/C=C(/C)Cl: 126 ± 9, -113 ± 3
- C/N=C/OCl.COC/C=C\N → C=N[C@@H](OCl)[C@@H](CN)COC: 146 ± 3, -59 ± 3
- C=C1NC1S.CC1=NNC1N → C[C@@]1(CC2=N[C@H]2S)NN[C@H]1N: 93 ± 3, -96 ± 3
- C/N=C/N(C)P.FC1=C(S)CO1 → CN[C@@H](N(C)P)[C@]1(F)OC=C1S: 187 ± 4, -44 ± 4
- C=NCC1NS1.OC1=NCC1F → O[C@@]1(C/N=C/[C@@H]2NS2)NC[C@H]1F: 138 ± 4, -97 ± 4
- CC(=O)CNN.OC1CC1=S → C[C@@](O)(CNN)O[C@H]1CC1=S: 144 ± 3, -54 ± 3